Calculated reactions (gas phase, electronic energies; relative to separate molecules; from a machine-learned potential, ±0.6 kcal/mol)

Reactant: Br.CS(=O)(=O)CC=O
Product: CS(=O)(=O)CC(O)Br
Barrier: 18.9 kcal/mol